Calculated reactions (gas phase, no zero-point energy; reactants and products apart; ±0.4 kcal/mol)

C[CH:1]([SH:2])[S:3][CH2:4][Cl:5] → C[CH:1]=[S:2].[ClH:5].[S:3]=[CH2:4] (fragmentation): broken C1-S3, S2-H6, C4-Cl5; formed Cl5-H6; Ea = 41.2 kcal/mol, ΔE = 41.5 kcal/mol

C[CH:1]([SH:2])[S:3]CCl → C[CH:1]=[S:2].ClC[SH:3] (fragmentation): broken C1-S3, S2-H4; formed S3-H4; Ea = 44.7 kcal/mol, ΔE = 22.8 kcal/mol

ClCS[CH:2]([CH3:1])[SH:3] → ClCS[CH:2]=[CH2:1].[SH2:3] (loss of hydrogen sulfide): broken C1-H4, C2-S3; formed S3-H4; Ea = 63.4 kcal/mol, ΔE = 23.0 kcal/mol

ClCS[CH:2]([CH3:1])[SH:3] → ClCS[CH2:2][CH2:1][SH:3] (rearrangement): broken C1-H4, C2-S3; formed C1-S3, C2-H4; Ea = 94.9 kcal/mol, ΔE = 1.6 kcal/mol

N1=[CH:3][C@H]2O[C@H]2[CH2:4]1.OPO[C:2]#[CH:1] → OPO[C:2](=[CH2:1])[C@H:3]1N=[CH:4][C@@H]2O[C@@H]21 (addition): broken C4-H5; formed C1-H5, C2-C3; Ea = 34.0 kcal/mol, ΔE = -49.4 kcal/mol